Easiest reactions found, calculated (gas phase, electronic energies; relative to separate molecules; products apart, ions in contact; closed-shell steps only; from a machine-learned potential)

Start: CC1=C(C(O)(Cl)NF)C1
- CC1=C(/C(O)=N/F)C1.Cl: barrier 79 ± 3 kJ/mol   energy change -12 ± 3 kJ/mol
- CC1=C(C(=O)NF)C1.Cl: barrier 82 ± 3 kJ/mol   energy change +13 ± 3 kJ/mol
- CC1=C(C(=O)Cl)C1.NF: barrier 180 ± 3 kJ/mol   energy change +21 ± 3 kJ/mol
- C[C@]1(F)C[C@@]12N[C@@]2(O)Cl: barrier 236 ± 9 kJ/mol   energy change -193 ± 3 kJ/mol
- CC1=C(/C(Cl)=N\F)C1.O: barrier 247 ± 3 kJ/mol   energy change +22 ± 3 kJ/mol
Start: CC(C)(Cl)NF.CSNC(=N)Br
- CC(C)(Cl)[NH2+]F.CSNC#N.[Br-]: barrier 71 ± 4 kJ/mol   energy change -5 ± 4 kJ/mol
Start: C=CC#CC(Br)=C=O
- O=C1CC=C=C=C1Br: barrier 205 ± 2 kJ/mol   energy change +77 ± 2 kJ/mol
- C=C=C=C1C(O)=C1Br: barrier 312 ± 2 kJ/mol   energy change +195 ± 2 kJ/mol
- O=C1C2=C=CCC12Br: barrier 378 ± 2 kJ/mol   energy change +223 ± 3 kJ/mol
Start: C=C(Cl)C1(C)OCCCS1
- C/C(Cl)=C(/C)OCCC=S: barrier 179 ± 3 kJ/mol   energy change +59 ± 3 kJ/mol
- C=C(Cl)C(=C)OCCCS: barrier 247 ± 9 kJ/mol   energy change +58 ± 3 kJ/mol
- C=C(Cl)/C(C)=[O+]\CCC[S-]: barrier 257 ± 9 kJ/mol   energy change +241 ± 9 kJ/mol
- C#CC1(C)OCCCS1.Cl: barrier 319 ± 3 kJ/mol   energy change +121 ± 3 kJ/mol
- C=CCSC(C)(O)C(=C)Cl: barrier 326 ± 3 kJ/mol   energy change +47 ± 3 kJ/mol
- C=C(Cl)[C@]1(C)O[C@@H](C)CS1: barrier 376 ± 3 kJ/mol   energy change -27 ± 3 kJ/mol
Start: CCO[C@H](Br)C1=C[C@H]1C
- C/C=C/C(Br)=C\OCC: barrier 144 ± 3 kJ/mol   energy change -138 ± 3 kJ/mol
- CC1C/C1=C\Br.CC=O: barrier 201 ± 3 kJ/mol   energy change -27 ± 3 kJ/mol
Start: C=C(Cl)C(=S)S.N[C@]1(Cl)C[C@H]1O
- C/C(Cl)=C(/S)S[C@@]1(O)C[C@]1(N)Cl: barrier 185 ± 4 kJ/mol   energy change -85 ± 4 kJ/mol
Start: C=C[C@H](C)[C@](C)(F)CC
- C=CC(C)C(=C)CC.F: barrier 247 ± 3 kJ/mol   energy change +73 ± 3 kJ/mol
- C=CC(C)/C(C)=C\C.F: barrier 252 ± 3 kJ/mol   energy change +71 ± 3 kJ/mol
- C/C=C/C.C=C(F)CC: barrier 267 ± 3 kJ/mol   energy change +98 ± 3 kJ/mol
- CCC(C)(F)C1(C)CC1: barrier 321 ± 3 kJ/mol   energy change +14 ± 3 kJ/mol
- CC[C@]1(F)C[C@@H](C)[C@@H]1C: barrier 413 ± 3 kJ/mol   energy change -3 ± 3 kJ/mol
Start: CC(=C=O)C1=NNN1
- CC(=C=O)C(=N)N=N: barrier 104 ± 2 kJ/mol   energy change -106 ± 2 kJ/mol
- CC1=C([O-])N=C1[NH+]=N: barrier 179 ± 2 kJ/mol   energy change +65 ± 9 kJ/mol
- CC(=C=O)C1N=[NH+][N-]1: barrier 205 ± 3 kJ/mol   energy change +75 ± 2 kJ/mol
- CC1=C(O)C12N=NN2: barrier 326 ± 2 kJ/mol   energy change +125 ± 2 kJ/mol
Start: C[Si]1(O)CC1
- CC[Si](C)=O: barrier 209 ± 2 kJ/mol   energy change -12 ± 1 kJ/mol
- C=C[SiH](C)O: barrier 267 ± 2 kJ/mol   energy change -41 ± 1 kJ/mol
- C.O=[Si]1CC1: barrier 295 ± 2 kJ/mol   energy change +197 ± 2 kJ/mol
- C=[Si](O)CC: barrier 300 ± 2 kJ/mol   energy change +47 ± 1 kJ/mol
Start: CCO/C(Cl)=N/O
- CCOC#[N+][O-].Cl: barrier 181 ± 2 kJ/mol   energy change +187 ± 2 kJ/mol
- C=C.O=C(Cl)NO: barrier 182 ± 2 kJ/mol   energy change +35 ± 2 kJ/mol
Start: CC/C(=C(/N)Cl)C1(O)CC1
- CC/C(O)=C(/CC)C(=N)Cl: barrier 167 ± 3 kJ/mol   energy change -77 ± 3 kJ/mol
- CCC(C(=N)Cl)=C1CC1.O: barrier 173 ± 3 kJ/mol   energy change +69 ± 3 kJ/mol
- CCC(=C=N)C1(O)CC1.Cl: barrier 176 ± 3 kJ/mol   energy change +101 ± 3 kJ/mol
Start: CC(C=O)/C(C=O)=C/Cl
- CC1=COC(O)/C1=C\Cl: barrier 194 ± 3 kJ/mol   energy change -10 ± 3 kJ/mol
- C/C=C(/C=O)CCl.[C-]#[O+]: barrier 199 ± 3 kJ/mol   energy change -15 ± 3 kJ/mol
- C[C@H]1C2=CO[C@H]1O[C@H]2Cl: barrier 252 ± 3 kJ/mol   energy change +238 ± 3 kJ/mol
- CC(=C\O)/C(C=O)=C/Cl: barrier 298 ± 3 kJ/mol   energy change +20 ± 3 kJ/mol
- C[C@H]1CO[C@H](Cl)C1=C=O: barrier 298 ± 3 kJ/mol   energy change -1 ± 3 kJ/mol
- C[C@H]1C(=C=O)[C@H](Cl)[C@@H]1O: barrier 314 ± 3 kJ/mol   energy change +50 ± 3 kJ/mol